Reactions found by calculation (gas phase, electronic energies; relative to separate molecules; products apart, ions in contact; machine-learned potential)

C=CCO[CH:2](C=[CH2:1])[P:3](C)[CH3:4] → C=CCO/[CH:2]=C\[CH3:1].C[P:3]=[CH2:4] (fragmentation): broken C2-P3, C4-H5; formed C1-H5; barrier 182 ± 3 kJ/mol, ΔE 107 ± 3 kJ/mol

C=C[CH:1](P(C)C)[O:2][CH2:3]C=[CH2:4] → C(=[CH2:3])[CH3:4].C=C[C:1](P(C)C)=[O:2] (loss of propene): broken C1-H5, O2-C3; formed C4-H5; barrier 194 ± 3 kJ/mol, ΔE -2 ± 3 kJ/mol

C=C[CH:1]([O:2][CH2:3]C=C)[P:4](C)C → C=C[CH:1]=[PH:4](C)C.C=C[CH:3]=[O:2] (fragmentation): broken C1-O2, C3-H5; formed P4-H5; barrier 252 ± 3 kJ/mol, ΔE 129 ± 3 kJ/mol

C[C@H:1]1N=N[C@:2]1(C)CN → C/[CH:1]=N/N=[C:2](\C)CN (ring opening): broken C1-C2; barrier 158 ± 2 kJ/mol, ΔE -54 ± 2 kJ/mol

C[C@H:1]1[N:2]=[N:3][C@:4]1(C)CN → C/[CH:1]=[C:4](\C)CN.[N:2]#[N:3] (retro-[2+2] cycloaddition): broken C1-N2, N3-C4; barrier 159 ± 9 kJ/mol, ΔE -218 ± 2 kJ/mol

C[C@H:1]1N=N[C@:2]1(C)CN → C/[CH:1]=N\N=[C:2](\C)CN (ring opening): broken C1-C2; barrier 173 ± 2 kJ/mol, ΔE -43 ± 2 kJ/mol

C[C@H]1[N:1]=N[C@:2]1(C)[CH2:3][NH2:4] → CC1[NH:1]N=[C:2]1C.[CH2:3]=[NH:4] (fragmentation): broken C2-C3, N4-H5; formed N1-H5; barrier 205 ± 2 kJ/mol, ΔE 100 ± 2 kJ/mol

CC(C)(C(F)(F)[O:2][Cl:3])[CH2:1]N → CC(C)(C(F)(F)[OH:2])[CH:1]=[NH2+].[Cl-:3] (loss of chloride): broken C1-H4, O2-Cl3; formed O2-H4; barrier 208 ± 9 kJ/mol, ΔE -172 ± 3 kJ/mol

C[C:1](C)(C(F)(F)OCl)[CH2:2][NH2:3] → C[CH:1](C)C(F)(F)OCl.[CH2:2]=[NH:3] (fragmentation): broken C1-C2, N3-H4; formed C1-H4; barrier 432 ± 3 kJ/mol, ΔE 91 ± 3 kJ/mol

CC[CH2:1][Br:2].CSN[CH:3](O)O → CC[CH3:1].CS[NH+]=[C:3](O)O.[Br-:2] (loss of bromide): broken C1-Br2, C3-H4; formed C1-H4; barrier 224 ± 3 kJ/mol, ΔE -99 ± 3 kJ/mol

CCC1=[C:1](C)NC[N:2]1[OH:3] → CCC1=[N:2]CN[C:1]1(C)[OH:3] ([1,3] shift of a group): broken N2-O3; formed C1-O3; barrier 101 ± 3 kJ/mol, ΔE -178 ± 3 kJ/mol

CC[C:1]1=[C:2](C)NCN1[OH:3] → CC[C@H:1]1N2CN[C@:2]1(C)[O:3]2 (rearrangement): broken O3-H4; formed C1-H4, C2-O3; barrier 225 ± 3 kJ/mol, ΔE 60 ± 3 kJ/mol

CCC1=[C:1](C)NCN1[OH:2] → CCC1=[N+]([O-:2])CN[CH:1]1C ([1,4] hydrogen shift): broken O2-H3; formed C1-H3; barrier 275 ± 3 kJ/mol, ΔE -13 ± 3 kJ/mol

FC1(F)[CH2:1][C:2]12[CH2:3][O:4]2 → FC1(F)[CH2:1][CH2:3][C:2]1=[O:4] (rearrangement): broken C1-C2, C3-O4; formed C1-C3; barrier 179 ± 9 kJ/mol, ΔE -189 ± 2 kJ/mol

F[C:1]1(F)[CH2:2][C:3]12[CH2:4][O:5]2 → F[C:1](F)=[CH2:2].[C:3](=[CH2:4])=[O:5] (loss of ketene): broken C1-C3, C2-C3, C4-O5; barrier 184 ± 9 kJ/mol, ΔE -89 ± 2 kJ/mol

F[C:1]1(F)[CH2:2][C:3]12C[O:4]2 → F[C:1]1(F)[C:3](=[CH2:2])C[O:4]1 (rearrangement): broken C1-C2, C3-O4; formed C1-O4; barrier 194 ± 9 kJ/mol, ΔE -150 ± 2 kJ/mol

FC1(F)C[C:1]12[CH2:2][O:3]2 → FC1(F)C[CH:1]1[CH:2]=[O:3] (rearrangement): broken C1-O3, C2-H4; formed C1-H4; barrier 246 ± 9 kJ/mol, ΔE -144 ± 2 kJ/mol

FC1(F)[CH2:1][C:2]12C[O:3]2 → FC1(F)[CH:1]=[C:2]1C[OH:3] (rearrangement): broken C1-H4, C2-O3; formed O3-H4; barrier 305 ± 2 kJ/mol, ΔE -36 ± 2 kJ/mol

F[C:1]1([F:2])C2(CO2)[CH2:3]1 → F[C:1]1=[CH:3]C12CO2.[FH:2] (loss of hydrogen fluoride): broken C1-F2, C3-H4; formed F2-H4; barrier 336 ± 2 kJ/mol, ΔE 149 ± 2 kJ/mol